Isomers by computed energy, kcal/mol (gas phase, electronic energies; best shapes found; machine-learned potential)

CC1(O)OCc2ncccc21 < CC(=O)c1cccnc1CO < C=C(O)c1cccnc1CO < CC(=O)[C@@H]1C=CC=N[C@]12CO2
0, 2 ± 1, 14 ± 1, 46 ± 1

---

C#Cc1cccnc1C(=C)C < CC1=c2ncccc2=C=CC1 < C[C@@]12C=C=C3C=CC=N[C@]31C2
0, 24 ± 2, 59 ± 2

---

C=C(C)c1ccccn1 < CC1=C2[C@@H]3C=C[C@H](C1)N23 < CC1=C2C=CC(C=N2)C1
0, 70 ± 1, 78 ± 1

---

C=CCc1cccnc1[SiH3] < [SiH3]c1ncccc1C1CC1 < [SiH3]C12CCC=C1C=CC=N2 < C=C/C=C1/C=CC=NC1[SiH3] < C1=CN2[SiH2]C2C(C2CC2)=C1 < [SiH3]C1=NCC=CC1=C1CC1
0, 5 ± 1, 8 ± 1, 21 ± 1, 36 ± 1, 41 ± 1

---

ClC1CCC=N1 < ClC1CC=NC1 < ClC1C=NCC1 < [C-]#[N+]CC(C)Cl < ClCC1CC=N1 < ClC1C[C]NC1
0, 1 ± 1, 2 ± 1, 16 ± 1, 24 ± 1, 34 ± 1

---

C/C=C1/CCC1=O < C=CC(=C=O)CC < C/C=C/CC=C=O < C=CC1=C(O)CC1 < C/C=C1/CC=C1O
0, 2 ± 1, 5 ± 1, 12 ± 1, 15 ± 1

---

Nc1cccnc1C=O < N=C1C=CCN=C1C=O < N=C1C=CC=NC1C=O
0, 33 ± 1, 36 ± 1

---

C[C@@H]1CN[C@@H](Br)C1 < C[C@@H]1CNC[C@H]1Br < C[C@@H]1CN[C@H]1CBr
0, 7 ± 1, 23 ± 1

---

C/N=C(/CCN)NNC < CNN/C(=C\CN)NC < CNC1(CCN)NN1C < C[N-]/C(=C/CN)[NH2+]NC < CN[N-]/C(=C\CN)[NH2+]C
0, 3 ± 1, 13 ± 1, 34 ± 1, 41 ± 1

---

C#CCc1cccnc1 < C#C/C=C1/C=CCN=C1 < C#C[C@@H]1[C@H]2C=CC=N[C@@H]12 ≈ C#C[C@@H]1[C@@H]2C=CC=N[C@H]12 < C1=C[C@@]23C=N[C@@H]1C=C2C3 < C1#CC2N=CCC=C2C1
0, 22 ± 1, 33 ± 1, 33 ± 1, 47 ± 1, 77 ± 1